Computed reactions, easiest found (electronic energies, gas phase; products apart; closed-shell steps only; from a machine-learned potential)

Reactions of O=C(O)CC(O)CC(=O)CCl

| product | reaction energy (kJ/mol) | barrier (kJ/mol) |
|---|---|---|
| C=C(O)CCl.O=CCC(=O)O | 120 ± 3 | 172 ± 3 |
| C=C(O)O.O=CCC(=O)CCl | 184 ± 3 | 201 ± 3 |
| O=C(CCl)CC1CC(O)(O)O1 | 102 ± 3 | 237 ± 3 |
| O=C(O)CC(O)/C=C(\O)CCl | 25 ± 3 | 246 ± 3 |
| O.O=C(CCl)CC1CC(=O)O1 | 98 ± 3 | 256 ± 3 |
| O.O=C(O)/C=C/CC(=O)CCl | 67 ± 3 | 257 ± 3 |
| CC(O)CC(=O)CCl.O=C=O | -20 ± 3 | 325 ± 3 |
| O.O=C=CC(O)CC(=O)CCl | 169 ± 3 | 338 ± 3 |
| CC(=O)CCl.O=CCC(=O)O | 77 ± 3 | 388 ± 3 |
| CC(=O)O.O=CCC(=O)CCl | 71 ± 3 | 399 ± 3 |

---

Reactions of NCC1(CO)CCC1

| product | reaction energy (kJ/mol) | barrier (kJ/mol) |
|---|---|---|
| CC/C=C(\CN)CO | -22 ± 2 | 335 ± 9 |
| CC1(CN)CCOC1 | -54 ± 2 | 371 ± 9 |